Calculated relative energies of isomers, kcal/mol (gas phase, electronic energies; best shapes found; machine-learned potential)

isomer,energy
C/C=C(Br)/C=N/C,0.0
C=N/C=C(\Br)CC,3.2 ± 0.5
CCC1(Br)C=NC1,7.3 ± 0.5
C/N=C/C1(Br)CC1,9.9 ± 0.5

isomer,energy
C=C1C=NC(F)=N1,0.0
[C-]#[N+]/C(F)=N\C=C,31.2 ± 2.1
C[C-](C#N)[N+]#CF,44.7 ± 2.1
CC1=C=NC(F)=N1,69.4 ± 2.1

isomer,energy
O=CP12=NC1C2,0.0
C=C/N=P/C=O,3.9 ± 0.4
C=C/N=P\C=O,8.7 ± 0.4
OC1N2C=CP12,21.1 ± 0.4

isomer,energy
N[C@@]12OCC[C@@H]1C(=O)CO2,0.0
C=CC(C(N)=O)C(=O)CO,0.7 ± 0.7
C=C[C@@H]1C(=O)CO[C@]1(N)O,9.9 ± 0.7
C=CC(C(=N)O)C(=O)CO,13.7 ± 0.7
C=CCC(=O)COC(=N)O,17.9 ± 0.7

isomer,energy
C=C/C(Br)=C/C=N,0.0
C=CC(Br)=C=CN,16.7 ± 0.5
C/C=C(/Br)C#CN,18.4 ± 0.5
CC1C(Br)=C1C=N,33.5 ± 0.5

isomer,energy
CC/C(N)=P/CNC,0.0
CCC(=N)PCNC,5.5 ± 0.6
CC/C(N)=P\CNC,5.9 ± 0.6